Lowest calculated barriers found (gas phase, no zero-point energy; relative to separate molecules; machine-learned potential)

{"reactant": "C=CC=C.CC(=O)CC(=O)O", "reactions_kcal_mol": [{"product": "C=CCCOC(=O)CC(C)=O", "barrier": 40.1, "reaction_energy": -11.4, "error": 0.5, "type": "addition"}, {"product": "C=CC(C)CC(=O)CC(=O)O", "barrier": 53.8, "reaction_energy": -20.1, "error": 2.0, "type": "addition"}, {"product": "C=C=CCOC(C)CC(=O)O", "barrier": 55.6, "reaction_energy": 12.8, "error": 0.5, "type": "addition"}, {"product": "C=C=CCC(O)(O)CC(C)=O", "barrier": 57.4, "reaction_energy": 9.3, "error": 0.5, "type": "addition"}, {"product": "CC(=O)CC(=O)C/C=C/CO", "barrier": 81.0, "reaction_energy": -0.3, "error": 0.5}]}
{"reactant": "C=CC=C.C=CCCC(=O)O", "reactions_kcal_mol": [{"product": "O=C(O)CCC1CC=CCC1", "barrier": 24.2, "reaction_energy": -43.0, "error": 0.5, "type": "[4+2] cycloaddition"}, {"product": "C=CC(C)C/C=C/CC(=O)O", "barrier": 36.3, "reaction_energy": -21.6, "error": 0.4, "type": "addition"}, {"product": "C=CCCC(=O)OC(C)C=C", "barrier": 53.0, "reaction_energy": -13.6, "error": 0.4, "type": "addition"}, {"product": "C=C=CCOC(O)CCC=C", "barrier": 72.1, "reaction_energy": 27.9, "error": 0.5, "type": "addition"}]}
{"reactant": "C=CC=C.O=C(O)CCc1ccccc1", "reactions_kcal_mol": [{"product": "C=CC(C)OC(=O)CCc1ccccc1", "barrier": 37.2, "reaction_energy": -13.3, "error": 0.6, "type": "addition"}]}
{"reactant": "C=CC=C.CC(C)CC(=O)O", "reactions_kcal_mol": [{"product": "CC(C)CC1(O)CC=CCO1", "barrier": 39.8, "reaction_energy": -6.0, "error": 0.5, "type": "[4+2] cycloaddition"}, {"product": "C/C=C\\CC(C(=O)O)C(C)C", "barrier": 53.6, "reaction_energy": -20.0, "error": 2.1, "type": "addition"}, {"product": "C=CC(C)OC(=O)CC(C)C", "barrier": 55.2, "reaction_energy": -13.7, "error": 0.5, "type": "addition"}, {"product": "C=CCCCC(C)CC(=O)O", "barrier": 101.7, "reaction_energy": -18.8, "error": 0.6, "type": "addition"}]}